Isomers, calculated energies in kJ/mol (gas phase, no zero-point energy; best shapes found; ±2 kJ/mol)

| isomer | energy |
|---|---|
| CCCOC#CS | 0 |
| SC1[C]OCCC1 | 25 |
| CCCOC1=CS1 | 36 |

---

| isomer | energy |
|---|---|
| CCC/C(S)=C(\C)N | 0 |
| CCCC(S)C(C)=N | 5 |
| CCC/C([SH2+])=C(\C)[NH-] | 234 |

---

| isomer | energy |
|---|---|
| CC1=NC(C)(S)NC1 | 0 |
| C[C@@H]1CN[C@@]2(C)SN12 | 66 |
| CC1=NC(C)([S-])[NH2+]C1 | 85 |
| CC1=[NH+]C(C)([S-])NC1 | 91 |

---

| isomer | energy |
|---|---|
| S=c1cnc(S)n[nH]1 | 0 |
| N=c1cnc(=N)ss1 | 6 |
| S=c1ncc(S)n[nH]1 | 20 |
| S=c1cnc(=S)[nH][nH]1 | 55 |
| [S-]c1cnc(S)[nH+]n1 | 77 |
| S=C1N=CC2(S)NN12 | 185 |